Calculated reactions (gas phase, no zero-point energy; from a machine-learned potential, ±2 kJ/mol)

reactant: CC([C@H:1]1CC[C@H:2]1c1occ[cH:4]1)=[CH2:3]
product: C/C1=[CH:1]\CC/[CH:2]=C2/OC=C[CH:4]2[CH2:3]1
bonds: broken C1-C2; formed C3-C4
reaction energy: 38 kJ/mol
barrier: 155 kJ/mol